[1,6] hydrogen shift, calculated reaction energy (gas phase, no zero-point energy; closed-shell steps only; ±0.6 kcal/mol)

reaction energy in kcal/mol
- CC1=C=NCC(O)=C1 → CC1=CC(O)C=N[C]1: 10
- C=CC(=C=NC)CC → C=N[C]/C(=C\C)CC: 21
- O=NC#CSC1COC1 → ON=C=[C-][S+]=C1COC1: 21
- C=C=C=CSCBr → CC#C[CH-]/[S+]=C\Br: 21